Computed barriers and reaction energies (gas phase, electronic energies; reactants and products apart; closed-shell steps only; from a machine-learned potential)

reactant: C[BH:1][C@@H]1C[C@@H]1O.O=C(F)[C:2](F)=[O:3]
product: C[B:1]([C@@H]1C[C@@H]1O)[O:3][C@H:2](F)C(=O)F
bonds: broken B1-H4; formed B1-O3, H4-C2
reaction energy: -199 ± 4 kJ/mol
barrier: 45 ± 4 kJ/mol

reactant: C[BH:1][C@@H:2]1C[C@@H]1[OH:3].O=C(F)[C:4](F)=[O:5]
product: C[BH-:1]1[OH+:3]C2C[CH:2]2[C:4](F)(C(=O)F)[O:5]1
bonds: broken B1-C2; formed B1-O3, B1-O5, C2-C4
reaction energy: -163 ± 4 kJ/mol
barrier: 79 ± 4 kJ/mol

reactant: CB[C@@H]1C[C@@H]1[OH:1].O=C(F)[C:3](F)=[O:2]
product: CB[C@@H]1C[C@@H]1[O:1][C@:3](F)(C(=O)F)[OH:2]
bonds: broken O1-H4; formed O1-C3, H4-O2
reaction energy: -55 ± 4 kJ/mol
barrier: 138 ± 4 kJ/mol

reactant: CC(C)(CO)C[CH2:1][CH2:2][PH2:3]
product: CC(C)(CO)C[CH3:1].[CH2:2]=[PH:3]
bonds: broken C1-C2, P3-H4; formed C1-H4
reaction energy: +98 ± 3 kJ/mol
barrier: 373 ± 3 kJ/mol

reactant: C[C:1](C)(CCCP)[CH2:2][OH:3]
product: C[CH:1](C)CCCP.[CH2:2]=[O:3]
bonds: broken C1-C2, O3-H4; formed C1-H4
reaction energy: +79 ± 3 kJ/mol
barrier: 385 ± 3 kJ/mol

reactant: CC(C)(CCC[PH2:3])[CH2:1][OH:2]
product: CC(C)(CCC[PH:3][OH:2])[CH3:1]
bonds: broken C1-O2, P3-H4; formed C1-H4, O2-P3
reaction energy: -90 ± 3 kJ/mol
barrier: 402 ± 3 kJ/mol

reactant: C[C:1](C)(CO)[CH2:2]CC[PH2:3]
product: C1C[PH:3][CH2:2]1.C[CH:1](C)CO
bonds: broken C1-C2, P3-H4; formed C1-H4, C2-P3
reaction energy: +78 ± 3 kJ/mol
barrier: 402 ± 9 kJ/mol

reactant: C[C:2](CCCP)([CH3:1])[CH2:3]O
product: C[C:2](CCCP)=[CH2:1].O[CH3:3]
bonds: broken C1-H4, C2-C3; formed C3-H4
reaction energy: +106 ± 3 kJ/mol
barrier: 484 ± 3 kJ/mol